Isomers by computed energy, kcal/mol (electronic energies, gas phase; best shapes found; machine-learned potential)

isomer,energy
O=C1CC=C1O,0.0
O=C1[C@H]2C[C@@]12O,24.9 ± 0.3
O=CCC#CO,26.3 ± 0.2
C=C(O)C#CO,30.8 ± 0.2
OC1=CC=C1O,52.2 ± 0.2
OC1=C2CC12O,54.3 ± 0.2
C=C=C(O)[C]O,65.0 ± 0.3

---

isomer,energy
CC[C@H]1O[C@@H](C)C(=N)[C@@H]1N,0.0
CC[C@H](CN)O[C@@H](C)C#N,7.1 ± 0.7
CC[C@H](C=N)O[C@@H](C)C=N,19.7 ± 0.7

---

isomer,energy
C/[O+]=C\O,0.0
C[OH+]C=O,21.3 ± 0.2
C[OH+][C]O,57.4 ± 0.2

---

isomer,energy
C=CC/N=C(\N)[O-],0.0
C=CC/N=C(\[NH-])O,8.2 ± 0.5
N[C@]1([O-])C[C@@H]2CN21,42.1 ± 0.5

---

isomer,energy
C=C=N/N=C/S/C=N\O,0.0
C=C=N/N=C/S/C=N/O,3.3 ± 0.6
C=C=N/N=C/SCN=O,16.5 ± 0.6

---

isomer,energy
O=C1C[C@H]2CC[C@]1(C=S)C2,0.0
CC1CCC(=C=S)C(=O)C1,7.1 ± 0.7
C=C(C)CCC(=C=O)C=S,25.4 ± 0.7

---

isomer,energy
C/C=N/CCC(C)F,0.0
C=CCCNC(C)F,3.2 ± 0.6
C[C@H](F)N1CC[C@H]1C,5.8 ± 0.6

---

isomer,energy
C=C(C=O)c1ccc(F)cc1,0.0
O=C1CC1c1ccc(F)cc1,23.0 ± 0.8
O=C=C/C=C1/C=CC(F)=CC1,27.9 ± 0.8

---

isomer,energy
C=C[Si](C)(C#CC)CC,0.0
CC#C[Si]1(CC)CCC1,4.1 ± 0.6
CC#C/[Si](=C/C)CCC,30.0 ± 0.6
CC[Si]1=C=C(C)CCC1,37.5 ± 0.6

---

isomer,energy
C=C1C(=O)OC1CCC,0.0
CCCC1O/C1=C/C=O,27.1 ± 0.4
CC/C=C/C1(O)CC1=O,37.1 ± 0.4
CC/C=C\C1(O)CC1=O,37.7 ± 0.4
CCC[C@H]1O[C@@]12CC2=O,55.3 ± 0.4